Addition: 15 computed examples (gas phase, electronic energies; relative to separate molecules; closed-shell steps only; from a machine-learned potential)

barrier in eV
CCC(=O)NC.NNCCN=S → CCC(O)(NC)S/N=C/CNN: 0.86 ± 0.09
C=C=C1CC1F.ClCSC1=CNO1 → C=C([C@H]1C[C@H]1F)[C@]1(SCCl)C=NO1: 0.95 ± 0.04
CC(=O)/N=C/S.O=c1o[nH]nc1Cl → CC(=O)N(C=S)C1(Cl)NNOC1=O: 1.04 ± 0.04
NC(=O)/N=C\F.NC1=CNS1 → N=C1SN[C@H]1[C@](N)(O)/N=C\F: 1.11 ± 0.04
C/C(=C\O)N1C=CO1.CC(S)OCO → C/C(=C\O)N1OC[C@H]1OCO[C@H](C)S: 1.56 ± 0.04
CC(C)C#CBr.CSN(C)C=O → CSN(C)C(O)C(Br)=C=C(C)C: 1.64 ± 0.04
CC(Cl)=C=S.Cc1nnc[nH]1 → C=C(Cl)C(=S)C1NN=C(C)N1: 1.65 ± 0.03
OC1=CC=NC1.P[C@]12CC[C@H]1C2 → O[C@@]1(P[C@]23CC[C@H]2C3)C=CNC1: 1.70 ± 0.04
CC#CPCC.OC(O)C1=NC1 → C/C=C(\PCC)N1C=C1C(O)O: 1.81 ± 0.04
C/C(=C\F)CS.NNC1NCO1 → C[C@](CF)(CS)N(N)[C@@H]1NCO1: 2.21 ± 0.09
N=CC(=O)O.NC1C/C1=C\Cl → N=CC(O)(O)[C@H](Cl)C1=C[C@H]1N: 2.23 ± 0.03
C1=NSCS1.CN/C=N/CCl → CN(/C=N/CCl)C1NSCS1: 2.26 ± 0.04
C=CC1CN1O.OC1CCO1 → ON1C[C@H]1CCO[C@H]1CCO1: 2.36 ± 0.03
C=CNC1=NC1.CC1(NO)NO1 → CC1(N(O)CCNC2=NC2)NO1: 2.46 ± 0.04
OC1=CC=NC1.P[C@]12CC[C@H]1C2 → O[C@]1([C@@H]2[C@@H]3CC[C@@]32P)C=CNC1: 2.62 ± 0.04